Lowest calculated barriers found (gas phase, no zero-point energy; products apart; closed-shell steps only)

C[C@H]1C[C@H](F)S1
  CC1C=CS1.F   barrier 58.9 ± 0.4 kcal/mol, ΔE 16.8 ± 0.4 kcal/mol
  C=CC.FC=S   barrier 59.0 ± 2.0 kcal/mol, ΔE 25.8 ± 0.4 kcal/mol
  C=CF.CC=S   barrier 59.3 ± 2.0 kcal/mol, ΔE 28.7 ± 0.4 kcal/mol
  C=CCC(F)S   barrier 60.5 ± 2.1 kcal/mol, ΔE 5.1 ± 0.4 kcal/mol